Isomers by computed energy, eV (gas phase, no zero-point energy; best shapes found; ±0.03 eV)

| isomer | energy |
|---|---|
| CC[C@@H]1C[C@@H](Cl)CSCC1=P | 0.00 |
| CC[C@H](C[C@@H](Cl)C=S)[C@@H]1CP1 | 0.69 |
| CC[C@H](C[C@@H](Cl)C=S)C(C)=P | 0.81 |
| C=C(P)[C@H](CC)C[C@@H](Cl)C=S | 0.86 |

| isomer | energy |
|---|---|
| COCC1NCC=C1F | 0.00 |
| C=C[C@]1(F)[C@H](N)[C@H]1OC | 0.83 |
| COCC1NC(C)=C1F | 0.86 |
| C=C=C(F)C(N)COC | 1.08 |